Calculated reaction energies (gas phase, no zero-point energy; reactants and products apart; closed-shell steps only)

CN(C)C=[N+]=[N-].N
* CN(C)C(N)N=N, reaction energy -17 ± 1 kcal/mol  (addition)


Nc1ccccc1.[N-]=[N+]=CN
* NC1=CC=C[C@H]2N=N[C@@H](N)[C@@H]12, reaction energy -13 ± 1 kcal/mol  ([3+2] cycloaddition)
* NC1=C[C@H]2N=N[C@@H](N)[C@H]2C=C1, reaction energy -11 ± 1 kcal/mol  ([3+2] cycloaddition)
* NC1=C[C@H]2N=N[C@H](N)[C@H]2C=C1, reaction energy -12 ± 1 kcal/mol  ([3+2] cycloaddition)
* N[C@H]1N=N[C@]2(N)C=CC=C[C@H]12, reaction energy -11 ± 1 kcal/mol  ([3+2] cycloaddition)
* N=NC(N)Nc1ccccc1, reaction energy -20 ± 1 kcal/mol  (addition)
* N/C=N\N1[C@H]2C=C(N)C=C[C@H]21, reaction energy 7 ± 1 kcal/mol  ([2+1] cycloaddition)
* N/C=N/N1[C@H]2C=C(N)C=C[C@H]21, reaction energy 9 ± 1 kcal/mol  (cycloaddition)


C=[N+]=[N-].Nc1ccccc1
* NC1=CC=C[C@H]2N=NC[C@@H]12, reaction energy -6 ± 1 kcal/mol  ([3+2] cycloaddition)
* NC1=C[C@H]2CN=N[C@H]2C=C1, reaction energy -4 ± 1 kcal/mol  ([3+2] cycloaddition)
* NC1=C[C@H]2N=NC[C@H]2C=C1, reaction energy -4 ± 1 kcal/mol  ([3+2] cycloaddition)
* N[C@]12C=CC=C[C@H]1CN=N2, reaction energy -4 ± 1 kcal/mol  ([3+2] cycloaddition)
* N[C@]12C=CC=C[C@H]1N=NC2, reaction energy -1 ± 1 kcal/mol  ([3+2] cycloaddition)
* N=NCNc1ccccc1, reaction energy -12 ± 1 kcal/mol  (addition)
* C=NN1[C@H]2C=C(N)C=C[C@H]21, reaction energy 25 ± 1 kcal/mol  ([2+1] cycloaddition)
* C=[N+]([NH-])C1C=CC=CC1=N, reaction energy 33 ± 1 kcal/mol  (addition)


Nc1ccccc1.[N-]=[N+]=CC(F)(F)F
* NC1=CC=C[C@H]2N=N[C@H](C(F)(F)F)[C@@H]12, reaction energy -9 ± 1 kcal/mol  ([3+2] cycloaddition)
* NC1=C[C@H]2[C@@H](C(F)(F)F)N=N[C@H]2C=C1, reaction energy -5 ± 1 kcal/mol  ([3+2] cycloaddition)
* N[C@]12C=CC=C[C@H]1[C@H](C(F)(F)F)N=N2, reaction energy -6 ± 1 kcal/mol  ([3+2] cycloaddition)
* N[C@]12C=CC=C[C@H]1N=N[C@H]2C(F)(F)F, reaction energy 0 ± 1 kcal/mol  ([3+2] cycloaddition)
* Nc1ccccc1.[NH-][N+]#CC(F)(F)F, reaction energy 34 ± 1 kcal/mol  (hydrogen shift, carried by another molecule)
* NC1=CC=CC([N-][N+]#CC(F)(F)F)C1, reaction energy 38 ± 1 kcal/mol  (addition)
* Nc1ccc(N/N=C/C(F)(F)F)cc1, reaction energy -19 ± 1 kcal/mol  (addition)


C=[N+]=[N-].FB(F)F
* C=NN(F)B(F)F, reaction energy 48 ± 1 kcal/mol
* C=[N+](F)N=[B-](F)F, reaction energy 63 ± 1 kcal/mol


C#CC=[N+]=[N-].FB(F)F
* F.[N-]=[N+]=CC#CB(F)F, reaction energy 23 ± 1 kcal/mol
* F[B-](F)(F)[N+]1=NC=C=C1, reaction energy 26 ± 2 kcal/mol


C=[N+]=[N-].CSC=[N+]=[N-]
* C=N/N=C\SC.N#N, reaction energy -73 ± 1 kcal/mol  (substitution at carbon)
* C=N/N=C/SC.N#N, reaction energy -74 ± 1 kcal/mol  (substitution at carbon)
* C=N/N=N\N=C/SC, reaction energy -8 ± 1 kcal/mol  (addition)
* C=NNC(=[N+]=[N-])SC, reaction energy -14 ± 1 kcal/mol  (addition)


C=[N+]=[N-].[N-]=[N+]=Cc1ccc(N)cc1
* [N-]=[N+]=CC1=CC=C(N)[C@H]2N=NC[C@@H]12, reaction energy -10 ± 1 kcal/mol  ([3+2] cycloaddition)
* [N-]=[N+]=C[C@]12C=CC(N)=C[C@H]1CN=N2, reaction energy 1 ± 1 kcal/mol  ([3+2] cycloaddition)
* [N-]=[N+]=C[C@]12C=CC(N)=C[C@H]1N=NC2, reaction energy 0 ± 1 kcal/mol  ([3+2] cycloaddition)
* C=NN1[N-]/[N+]1=C\c1ccc(N)cc1, reaction energy 46 ± 1 kcal/mol  ([2+1] cycloaddition)